Lowest calculated barriers found (gas phase, no zero-point energy; relative to separate molecules; products apart, ions in contact; closed-shell steps only)

From CC1=C=C(CCl)C=CC1
→ Cc1cccc(CCl)c1: reaction energy -74 ± 1 kcal/mol; barrier 32 ± 1 kcal/mol
→ CC1=C2C(CCl)=CC2C1: reaction energy 26 ± 1 kcal/mol; barrier 55 ± 1 kcal/mol  (ring closure (ring of 4))

* * *

From CCN.CN
→ CCNC.N: reaction energy -4 ± 1 kcal/mol; barrier 92 ± 1 kcal/mol

* * *

From C#[N+][O-].CS(=O)(=O)CN
→ C=S(=O)([O-])CN.C=[N+]=O: reaction energy 44 ± 2 kcal/mol; barrier 56 ± 2 kcal/mol  (hydrogen transfer between molecules)
→ C#N.COS(=O)(=O)CN: reaction energy -50 ± 1 kcal/mol; barrier 86 ± 1 kcal/mol

* * *

From C=COC.CSCN
→ COC(C)NCSC: reaction energy -20 ± 1 kcal/mol; barrier 57 ± 1 kcal/mol  (addition)
→ COCCNCSC: reaction energy -15 ± 1 kcal/mol; barrier 62 ± 1 kcal/mol  (addition)

* * *

From C1=C(C2=NOS2)CCCS1
→ O=NC(=S)C1=CSCCC1: reaction energy 1 ± 1 kcal/mol; barrier 26 ± 2 kcal/mol  (ring opening)
→ C=C.C=C(C=S)C1=NOS1: reaction energy 41 ± 1 kcal/mol; barrier 58 ± 1 kcal/mol  (retro-[4+2] cycloaddition)
→ C=CCC(C=S)C1=NOS1: reaction energy 23 ± 1 kcal/mol; barrier 80 ± 1 kcal/mol

* * *

From C=P(C)(C)C.O=C/C=C\S
→ CP(C)(C)(C)OC=C=CS: reaction energy -1 ± 1 kcal/mol; barrier 21 ± 1 kcal/mol  (addition)